Computed activation energies (electronic energies, gas phase; closed-shell steps only; from a machine-learned potential, ±10 kJ/mol)

COCc1cc(-c2ccc(C#N)cc2)on1

| product | barrier (kJ/mol) |
|---|---|
| C.N#Cc1ccc(-c2cc(C=O)no2)cc1 | 374 |